Calculated reaction energies (electronic energies, gas phase; products apart; closed-shell steps only; from a machine-learned potential, ±3 kJ/mol)

Reactions of C=C1P[C@H]2CC[C@@]12PN
1. C=C=P.NPC1=CCC1; ΔE = +170 kJ/mol  (retro-[2+2] cycloaddition)

* * *

Reactions of C=C(C)C1(SSC)CN1N
1. CSSC(CN=N)=C(C)C; ΔE = -60 kJ/mol
2. C=C(C)/C(CS(C)=S)=N\N; ΔE = -42 kJ/mol
3. C=C(C)C(C)(N=N)SSC; ΔE = -65 kJ/mol
4. C=C(C)C1(SSC)[CH-]N1[NH3+]; ΔE = +236 kJ/mol  ([1,3] hydrogen shift)

* * *

Reactions of CC(O)C(C)(C)CCCl
1. C=CC(C)(C)C(C)O.Cl; ΔE = +71 kJ/mol  (loss of hydrogen chloride)
2. C=CC(C)(C)CCCl.O; ΔE = +61 kJ/mol  (loss of water)
3. C.CC(C)(C=O)CCCl; ΔE = +42 kJ/mol  (loss of methane)
4. CC(C)CCCl.CC=O; ΔE = +54 kJ/mol  (loss of acetaldehyde)

* * *

Reactions of C/C=C(N)/C=C(/O)OC
1. C/C=C(\N)C=C=O.CO; ΔE = +62 kJ/mol  (loss of methanol)
2. C/C=C(\N)CC(=O)OC; ΔE = -110 kJ/mol  ([1,3] hydrogen shift)
3. CC(C)/C(N)=C\C(=O)O; ΔE = -169 kJ/mol  ([1,5] shift of a group)
4. C/C=C([NH3+])/[C-]=C(/O)OC; ΔE = +278 kJ/mol  ([1,3] hydrogen shift)
5. C/C=C(\N)C#COC.O; ΔE = +173 kJ/mol  (loss of water)